Calculated relative energies of isomers, kJ/mol (gas phase, electronic energies; best shapes found; ±2 kJ/mol)

O=COCN/C=C\O < O[C@@H]1C=NCO[C@H]1O < O=CC1OCNCO1 < O[C@H]1[C@H]2OCN[C@@H]1O2 < O=CC(O)/C=[NH+]\C[O-]
0, 6, 33, 79, 146